Isomers by computed energy, kcal/mol (electronic energies, gas phase; best shapes found; from a machine-learned potential)

isomer,energy
C=CC#C/C=C/Br,0.0
C=C=C=C/C=C\Br,6.4 ± 0.5
C=C=C1C/C1=C/Br,27.2 ± 0.5
C#CC1=C(CBr)C1,30.7 ± 0.5
C=C1C2=C(C2)C1Br,64.9 ± 0.5

isomer,energy
C/C=C1/C(=N)CNN1CN,0.0
C/C=C1\N2CNC1(N)CN2,7.6 ± 0.7
CCC12C(=N)CN1N2CN,30.4 ± 0.7
C/C=C1\N(CN)N2CC12N,31.0 ± 0.7

isomer,energy
C=C[C-](CO)[N+](=N)CC,0.0
CCN(N)C1=C(C)OC1,7.8 ± 0.6
C=C=C(CO)N(N)CC,9.3 ± 0.6

isomer,energy
C=N/C(C=S)=C\C,0.0
C=C/C(=C\S)N=C,3.3 ± 0.5
C=C/C(C=S)=N\C,4.1 ± 0.5
C=CC(=C=S)NC,10.4 ± 0.5
C=NC1(C=S)CC1,11.2 ± 0.5
C[N-]C1=CC[S+]=C1,26.4 ± 2.1
C/C=C(\C#[S+])[N-]C,52.9 ± 2.1

isomer,energy
N#C[C@@]12SCP[C@@H]1S2,0.0
N#CC1=[S+]CPC1[S-],40.2 ± 2.1
C1=NSC2PCSC=12,60.5 ± 2.1

isomer,energy
COC1COC1=O,0.0
COC(=O)C1CO1,2.7 ± 0.3
COC(=C=O)CO,23.6 ± 0.3

isomer,energy
Oc1cccnc1,0.0
[O-]c1ccc[nH+]c1,14.6 ± 0.5
O=C1C=CCN=C1,18.7 ± 0.5
O=C1[C@H]2CC=N[C@@H]12,49.2 ± 0.5
OC1=C=CCN=C1,71.5 ± 0.5
OC1=C=NCC=C1,78.0 ± 2.1

isomer,energy
CC1(C=O)CBOC1,0.0
BCC1(C)COC1=O,44.5 ± 0.6
B[C@@H]1C(=O)[C@]1(C)CO,73.7 ± 0.6

isomer,energy
C[C@@H]([SiH3])B1CN[C@H](C)[C@H]1C,0.0
C/C=N/CB(CC)C(C)[SiH3],9.0 ± 0.7
C=[N+]1[BH-](C(C)[SiH3])C(C)C1C,14.4 ± 0.7
C=N[C@H](C)[C@@H](C)B[C@@H](C)[SiH3],21.2 ± 0.7

isomer,energy
CC(=O)C1=C(C)OCC1,0.0
C=C(O)C1=C(C)OCC1,12.5 ± 0.4
C=C1OCC/C1=C(\C)O,13.5 ± 0.4
C=C=C(CCO)C(C)=O,28.2 ± 0.4
C=C=C(CC=O)C(C)O,35.7 ± 0.4